Loss of propene: 7 computed examples (electronic energies, gas phase; products apart; closed-shell steps only; from a machine-learned potential, ±0.6 kcal/mol)

barrier, reaction energy in kcal/mol
CCCOP(=O)(O)O | C=CC.O=P(O)(O)O | 47 | +15
CC/C(C)=C\CC(C)C | C=CC.C=CC(C)CC | 63 | +27
CSNC(=N)SC(C)C | C=CC.CSNC(N)=S | 50 | +11
C=CCC(C)N(C)C | C=CC.C=CN(C)C | 56 | +18
C=C(P)C(N)C(C)C | C/C(P)=C/N.C=CC | 58 | +18
CCCC(C)(O)C(C)=S | C/C(O)=C(/C)S.C=CC | 50 | +27
COC(=S)SC(C)C | C=CC.COC(=S)S | 47 | +25